Computed reactions, easiest found (gas phase, electronic energies; products apart, ions in contact; closed-shell steps only; ±2 kJ/mol)

Reactant: CSC(C)(F)/C=N/N
Product: C/C(F)=C/NN.C=S
Reaction energy: 153 kJ/mol
Barrier: 196 kJ/mol

Reactant: CSC(C)(F)/C=N/N
Product: CS/C(C)=C\N=N.F
Reaction energy: 60 kJ/mol
Barrier: 219 kJ/mol

Reactant: CSC(C)(F)/C=N/N
Product: CSC(C)(F)C#N.N
Reaction energy: -65 kJ/mol
Barrier: 248 kJ/mol

Reactant: CSC(C)(F)/C=N/N
Product: C=C(/C=N/N)SC.F
Reaction energy: 50 kJ/mol
Barrier: 257 kJ/mol

Reactant: CSC(C)(F)/C=N/N
Product: CSC(C)(F)CN=N
Reaction energy: 24 kJ/mol
Barrier: 290 kJ/mol

Reactant: CC1=C(C(=O)F)CC1
Product: C=C1CC/C1=C(/O)F
Reaction energy: 109 kJ/mol
Barrier: 193 kJ/mol

Reactant: CC1=C(C(=O)F)CC1
Product: C=C1CCC1=C=O.F
Reaction energy: 149 kJ/mol
Barrier: 250 kJ/mol

Reactant: CC1=C(C(=O)F)CC1
Product: CC1=CCC1=C=O.F
Reaction energy: 156 kJ/mol
Barrier: 314 kJ/mol

Reactant: CC1=C(C(=O)F)CC1
Product: CC1=CC/C1=C(\O)F
Reaction energy: 117 kJ/mol
Barrier: 358 kJ/mol

Reactant: CC1=C(C(=O)F)CC1
Product: CC1=CC/C1=C(/O)F
Reaction energy: 118 kJ/mol
Barrier: 369 kJ/mol

Reactant: CC1=C(C(=O)F)CC1
Product: CC(=C=C=O)CCF
Reaction energy: 116 kJ/mol
Barrier: 461 kJ/mol

Reactant: CNSC(O)ON(N)O
Product: CNSC(O)O.NN=O
Reaction energy: -112 kJ/mol
Barrier: 72 kJ/mol

Reactant: CNSC(O)ON(N)O
Product: CNSC=O.NN=O.O
Reaction energy: -101 kJ/mol
Barrier: 79 kJ/mol

Reactant: CNSC(O)ON(N)O
Product: CNSC=O.N=NO.O
Reaction energy: -103 kJ/mol
Barrier: 85 kJ/mol

Reactant: CNSC(O)ON(N)O
Product: CNSC(O)ON=N.O
Reaction energy: -120 kJ/mol
Barrier: 134 kJ/mol

Reactant: CNSC(O)ON(N)O
Product: CNSC(O)ON=O.N
Reaction energy: -70 kJ/mol
Barrier: 149 kJ/mol

Reactant: CC(C)(O)CC(O)=[OH+]
Product: CC(C)=CC#[O+].O.O
Reaction energy: 90 kJ/mol
Barrier: 285 kJ/mol

Reactant: CC(C)(O)CC(O)=[OH+]
Product: C.C/C(O)=C/C(O)=[OH+]
Reaction energy: 45 kJ/mol
Barrier: 341 kJ/mol